Loss of hydrogen fluoride, calculated (gas phase, no zero-point energy; products apart, ions in contact; closed-shell steps only; machine-learned potential)

barrier, reaction energy in kJ/mol
CC[C@H](F)[C@@H](S)CF | C/C=C/C(S)CF.F | 248 ± 2 | 65 ± 2
CC[C@H](Cl)[C@H](N)CF | C=C(N)C(Cl)CC.F | 273 ± 2 | 29 ± 2
O=NC(F)(Cl)CO | ClC1=NOOC1.F | 268 ± 2 | 167 ± 2
CCC(F)B/C=C/CS | C/C=C/B/C=C/CS.F | 239 ± 3 | 19 ± 3
C[C@]1(F)N[C@H](C[SiH3])[C@H]1N | C=C1N[C@H](C[SiH3])[C@H]1N.F | 152 ± 3 | 90 ± 3
CC(F)C(=N)NC#N | C=CC(=N)NC#N.F | 257 ± 2 | 65 ± 2
O=CN(CS)CC(F)F | F.O=CN(/C=C/F)CS | 301 ± 3 | 91 ± 3
FC1=CCN1 | C=CC#N.F | 400 ± 1 | -95 ± 1
F[C@H]1C[C@H]1Br | BrC1C=C1.F | 326 ± 2 | 120 ± 2
CC(=O)OCN(C=O)CC(F)(F)F | CC(=O)OCN(C=O)C=C(F)F.F | 325 ± 4 | 139 ± 4
CC(=O)/C=C(/[O-])CC(F)(F)F | CC1=CC([O-])=CC(F)(F)O1.F | 196 ± 3 | 26 ± 3
C=NCC(C)(F)C(C)C | C=N/C=C(\C)C(C)C.F | 250 ± 3 | 51 ± 3
O=CN(C[SiH3])CC(F)F | F.O=CN(/C=C/F)C[SiH3] | 299 ± 3 | 87 ± 3